Reactions found by calculation (gas phase, no zero-point energy; relative to separate molecules; products apart, ions in contact; closed-shell steps only; machine-learned potential)

COC(C)[PH2:4].C[N:2](N=[CH2:1])[S:3]N>>COC(C)[PH:4][CH2:1]/N=[NH+:2]/C.N[S-:3]
broken N2–S3, P4–H5; formed C1–P4, N2–H5
activation energy 180 ± 3 kJ/mol, ΔE +35 ± 3 kJ/mol

CN(SN)[N:2]=[CH2:1].COC(C)[PH2:3]>>COC(C)[PH:3][CH2:1][NH:2]N(C)SN
broken P3–H4; formed C1–P3, N2–H4
activation energy 190 ± 3 kJ/mol, ΔE -58 ± 3 kJ/mol

C=[N:1]N(C)SN.CO[CH:2](C)P>>[CH2-][NH+:1](N(C)SN)[C:2](C)(P)OC
broken C2–H3; formed N1–C2, N1–H3
activation energy 278 ± 9 kJ/mol, ΔE +211 ± 3 kJ/mol

CSC1=[CH:1][CH:2]1[S:3][CH3:4]>>CSC1=[CH:2][CH2:1]1.[S:3]=[CH2:4]
broken C2–S3, C4–H5; formed C1–H5
activation energy 164 ± 2 kJ/mol, ΔE +121 ± 2 kJ/mol

CS[C:1]1=C[CH:2]1[S:3]C>>CS[C:1]1([S:3]C)C=[CH:2]1
broken C2–S3; formed C1–S3
activation energy 179 ± 2 kJ/mol, ΔE +19 ± 2 kJ/mol

CS[C:1]1=C[CH:2]1[S:3][CH3:4]>>CS[CH:1]1C=[CH:2]1.[S:3]=[CH2:4]
broken C2–S3, C4–H5; formed C1–H5
activation energy 194 ± 2 kJ/mol, ΔE +140 ± 2 kJ/mol

C[C:1]1([Cl:2])C(=O)CC/C1=[CH:3]\N>>C[C:1]1=C([CH:3](N)[Cl:2])CCC1=O
broken C1–Cl2; formed Cl2–C3
activation energy 99 ± 3 kJ/mol, ΔE -29 ± 3 kJ/mol

CC1(Cl)C(=O)CC/[C:1]1=[CH:2]\N>>C[C@]1(Cl)C(=O)CC[C@H:1]1[C:2]N
broken C2–H3; formed C1–H3
activation energy 271 ± 3 kJ/mol, ΔE +149 ± 3 kJ/mol

CC1(Cl)C(=O)CC/[C:1]1=C\[NH2:2]>>C[C@]1(Cl)C(=O)CC[C@H:1]1C=[NH:2]
broken N2–H3; formed C1–H3
activation energy 275 ± 3 kJ/mol, ΔE +2 ± 3 kJ/mol

CC1(Cl)C(=[O:1])[CH2:2]C/C1=C\N>>CC1(Cl)C([OH:1])=[CH:2]C/C1=C\N
broken C2–H3; formed O1–H3
activation energy 315 ± 3 kJ/mol, ΔE +38 ± 3 kJ/mol

C[C:1]1(Cl)/C(=C/N)C[CH2:3][C:2]1=O>>C[CH:1](Cl)/C(=C/N)C[CH:3]=[C:2]=O
broken C1–C2, C3–H4; formed C1–H4
activation energy 371 ± 3 kJ/mol, ΔE +95 ± 3 kJ/mol

CC1(Cl)C(=O)[CH2:1]C/[C:2]1=[CH:3]\N>>C[C@]1(Cl)C(=O)[C@H:1]2C[C@@:2]12[CH2:3]N
broken C1–H4; formed C1–C2, C3–H4
activation energy 387 ± 9 kJ/mol, ΔE +124 ± 3 kJ/mol